Calculated relative energies of isomers, eV (gas phase, electronic energies; best shapes found; ±0.01 eV)

isomer,energy
C=C=COC=O,0.00
O=CC=C=CO,0.20
C#CC(=O)CO,0.25
C#CC(O)C=O,0.44
C#C[C@@H]1O[C@@H]1O,1.05
OC1C=C=CO1,1.95